Computed reactions and their energies (gas phase, no zero-point energy; from a machine-learned potential, ±3 kJ/mol)

From C=C=C(C)/N=C(/CO)SN
* C=C1C(C)=NC1(CO)SN, ΔE = -29 kJ/mol  (ring closure (ring of 4))
* C=C=C(C)/N=C(/CO)[NH2+][S-], ΔE = 75 kJ/mol  ([1,2] shift of a group)
* CC1=C(N)CC2(CO)SN12, ΔE = -102 kJ/mol
* C=C(N)/C(C)=N\C(=S)CO, ΔE = -125 kJ/mol  ([1,5] shift of a group)